Calculated reactions, lowest barriers found (electronic energies, gas phase; reactants and products apart)

From CC(=S)SB(P)S
- CC1(S)SB(P)S1: barrier 44.7 ± 0.5 kcal/mol   energy change -3.5 ± 0.5 kcal/mol
- CC(=S)[SH+][B-](=P)S: barrier 55.9 ± 0.5 kcal/mol   energy change 43.3 ± 0.5 kcal/mol
- C=C(S)SB(P)S: barrier 59.2 ± 0.5 kcal/mol   energy change 6.3 ± 0.5 kcal/mol
- CC1SSB(P)S1: barrier 61.6 ± 0.6 kcal/mol   energy change -17.5 ± 0.5 kcal/mol
From C/C=N\NCO
- C/C=[NH+]\[NH-].C=O: barrier 43.5 ± 0.4 kcal/mol   energy change 40.7 ± 0.4 kcal/mol
- C/C=N\N.C=O: barrier 51.7 ± 0.4 kcal/mol   energy change 20.6 ± 0.4 kcal/mol
- C=N/N=C\C.O: barrier 58.1 ± 0.4 kcal/mol   energy change 12.1 ± 0.4 kcal/mol
- C=O.CCN=N: barrier 59.3 ± 0.5 kcal/mol   energy change 25.6 ± 0.4 kcal/mol
From FC1(F)C2=NC21.NC#CC=O
- NC(=C=C=O)N1[C@@H]2[C@H]1C2(F)F: barrier 12.2 ± 0.8 kcal/mol   energy change -60.2 ± 0.8 kcal/mol
- N=C=C=CO.[C-]#[N+]C=C(F)F: barrier 43.5 ± 0.8 kcal/mol   energy change -47.4 ± 0.8 kcal/mol
From CON(C)O.O=C1CC2NP12
- CO[N+](C)(O)/P=C(/[O-])CC=N: barrier 34.5 ± 2.1 kcal/mol   energy change 3.2 ± 0.8 kcal/mol
- CON(C)O[C@]1(O)C[C@@H]2NP21: barrier 37.2 ± 0.8 kcal/mol   energy change -10.2 ± 0.8 kcal/mol
- CON(C)OP1NC1CC=O: barrier 49.1 ± 0.8 kcal/mol   energy change -27.6 ± 0.8 kcal/mol